Easiest reactions found, calculated (electronic energies, gas phase; relative to separate molecules; ±4 kJ/mol)

product, barrier, reaction energy (kJ/mol)

# CC1=CNNS1.OCC1=NOC1
C[C@]1(N2OC[C@@H]2CO)C=NNS1	114	-112  (addition)
CC1(OCC2=NOC2)CNNS1	167	-67  (addition)